[R]C#C with nitrone ([3+2] cycloaddition): computed barriers for 12 substituents R (gas phase, electronic energies; relative to separate molecules; lowest routes found; machine-learned potential)

R = dimethylamino: C#CN(C)C.C=[N+](C)[O-] → CN1CC(N(C)C)=CO1

| R | barrier (kcal/mol) | reaction energy (kcal/mol) |
|---|---|---|
| hydroxy | 14.1 ± 0.5 | -49.4 ± 0.5 |
| H | 13.8 ± 0.4 | -46.5 ± 0.4 |
| 4-methylphenyl | 15.0 ± 0.9 | -45.8 ± 0.9 |
| carbamoyl | 9.0 ± 0.6 | -51.4 ± 0.6 |
| 2-thienyl | 14.4 ± 0.8 | -45.9 ± 0.8 |
| cyclopropyl | 15.6 ± 0.7 | -44.6 ± 0.6 |
| aminomethyl | 16.3 ± 0.6 | -45.6 ± 0.6 |
| methoxycarbonyl | 8.9 ± 0.7 | -54.7 ± 0.7 |
| methylthio | 11.2 ± 0.6 | -46.2 ± 0.6 |
| 2-oxopropyl | 13.9 ± 0.7 | -46.1 ± 0.7 |
| dimethylamino | 17.2 ± 0.7 | -46.8 ± 0.6 |
| dihydroxyboryl | 12.6 ± 0.6 | -42.3 ± 0.6 |